Loss of water, calculated (gas phase, electronic energies; products apart; closed-shell steps only; machine-learned potential)

barrier, reaction energy in kcal/mol
O[C@@H](S)[C@H]1CC=N1 → O.S=CC1CC=N1: 38.1 ± 0.5, 14.2 ± 0.5
C/C=C(/CF)C(C)O → C=C/C(=C/C)CF.O: 60.0 ± 0.6, 12.3 ± 0.6
C=C(O)CN(CC)SC → C#CCN(CC)SC.O: 85.5 ± 0.6, 34.3 ± 0.6
C[C@H](O)[C@@](C)(O)[C@@H](C)S → C=C([C@H](C)O)[C@@H](C)S.O: 74.3 ± 0.7, 17.7 ± 0.6
C=C(O)/C(N)=C(/C)N → C=C=C(N)C(C)=N.O: 53.4 ± 0.6, 26.1 ± 0.6
CCC(C)SC1(O)CCC1 → CCC(C)SC1=CCC1.O: 71.8 ± 0.7, 16.5 ± 0.7
COC(C)/C(O)=C\N → COC(C)C#CN.O: 77.3 ± 0.6, 30.1 ± 0.6
C/C=C(/C)CC(C)O → C=CC/C(C)=C\C.O: 71.3 ± 0.3, 17.0 ± 0.3
O=NC1=COCC(O)N1 → O.O=NC1=COCC=N1: 62.7 ± 0.6, 21.2 ± 0.6
CC[C@@](Cl)(OC)[C@H](C)O → C=CC(Cl)(CC)OC.O: 77.4 ± 0.6, 15.8 ± 0.6